Calculated relative energies of isomers, eV (electronic energies, gas phase; best shapes found; from a machine-learned potential, ±0.02 eV)

isomer,energy
CC(O)(C=O)CBr,0.00
CC(Br)(C=O)CO,0.04
C[C@]1(CBr)O[C@H]1O,0.72
O[C@H]1C[C@]1(O)CBr,0.86
C[C@]1(O)[C@@H](O)[C@@H]1Br,0.95